Easiest reactions found, calculated (electronic energies, gas phase; products apart; closed-shell steps only; from a machine-learned potential)

**CB1CNNC(Cl)(Cl)C1=S**
1. C=[NH+][B-]1(C)NC(Cl)(Cl)C1=S; Ea = 183 ± 3 kJ/mol, ΔE -128 ± 3 kJ/mol
2. C[B-]1=CN[NH2+]C(Cl)(Cl)C1=S; Ea = 200 ± 3 kJ/mol, ΔE +134 ± 3 kJ/mol  (hydrogen shift)
3. C=[N+]1NC(Cl)(Cl)C(=S)[BH-]1C; Ea = 234 ± 3 kJ/mol, ΔE -11 ± 3 kJ/mol
4. CB1CNN2C(S1)C2(Cl)Cl; Ea = 315 ± 4 kJ/mol, ΔE -6 ± 3 kJ/mol

* * *

**C=C(N)S[C@@]1(N)CC[C@H]1C**
1. CC(N)=S.CC1CCC1=N; Ea = 120 ± 3 kJ/mol, ΔE +16 ± 3 kJ/mol
2. CC(N)=S.CC1CC=C1N; Ea = 168 ± 3 kJ/mol, ΔE +38 ± 3 kJ/mol
3. C=C(N)SC(=N)C(C)CC; Ea = 254 ± 9 kJ/mol, ΔE -42 ± 3 kJ/mol
4. C=C(N)SC1=CCC1C.N; Ea = 326 ± 3 kJ/mol, ΔE +88 ± 3 kJ/mol  (loss of ammonia)